Easiest reactions found, calculated (electronic energies, gas phase; reactants and products apart; closed-shell steps only; from a machine-learned potential, ±0.6 kcal/mol)

reaction, reaction energy, barrier (kcal/mol)
C=COC#CO.CC1=C(C=O)S1>>C=COC(=C=O)/C(=C\O)C(C)=S,-83.7,5.2
C=COC#CO.CC1=C(C=O)S1>>C=COC1=C(O)[S+]2[C-](C)C12C=O,-25.0,11.7
C=CC(S)SC.N=N/C=N\O>>CS[C@@H](S)[C@@H](C)[C@H](N=N)N=O,-9.9,38.8
CCC(C)(CC)CS>>C=S.CCC(C)CC,+27.8,78.7
CCC(C)(CC)CS>>CCC(S)(CC)CC,+0.1,85.4
CCC(C)(CC)CS>>CCCC(C)(S)CC,-1.1,87.6
CCC(C)(CC)CS>>CC.CC/C(C)=C/S,+19.6,107.7
BrC1=CCOC=C1>>C=C/C(Br)=C\C=O,+2.2,22.4
BrC1=CCOC=C1>>Br[C@@]12C=CO[C@@H]1C2,+12.2,55.3
BrC1=CCOC=C1>>BrC1=C[C@@H]2O[C@@H]2C1,+9.2,73.8